Lowest calculated barriers found (gas phase, no zero-point energy; products apart; closed-shell steps only; from a machine-learned potential)

reactant: CC1(N)CC(C)(C)C(=O)C=N1
product: C/C(N)=N/C=C=O.C=C(C)C
barrier: 277 ± 3 kJ/mol
reaction energy: +162 ± 3 kJ/mol

reactant: CC1(N)CC(C)(C)C(=O)C=N1
product: CC(C)=CC(C)(N)/N=C\C=O
barrier: 337 ± 4 kJ/mol
reaction energy: +128 ± 3 kJ/mol

reactant: CC1(N)CC(C)(C)C(=O)C=N1
product: CC1(C)CC2(N)CN2C=C1O
barrier: 381 ± 9 kJ/mol
reaction energy: +110 ± 3 kJ/mol

reactant: CC1(N)CC(C)(C)C(=O)C=N1
product: CC(=N)/N=C\C(=O)C(C)(C)C
barrier: 414 ± 3 kJ/mol
reaction energy: +53 ± 3 kJ/mol

reactant: OCC1=C=C(Cl)CC=C1
product: C=C/C=C(\C#CCl)CO
barrier: 133 ± 3 kJ/mol
reaction energy: -12 ± 3 kJ/mol

reactant: OCC1=C=C(Cl)CC=C1
product: OCC1=CC(Cl)CC#C1
barrier: 202 ± 3 kJ/mol
reaction energy: +60 ± 3 kJ/mol

reactant: OCC1=C=C(Cl)CC=C1
product: OCC1=CC2CC(Cl)=C12
barrier: 224 ± 3 kJ/mol
reaction energy: +104 ± 3 kJ/mol

reactant: OCC1=C=C(Cl)CC=C1
product: C=O.ClC1=C=C=CCC1
barrier: 288 ± 3 kJ/mol
reaction energy: +189 ± 3 kJ/mol